Calculated relative energies of isomers, kcal/mol (electronic energies, gas phase; best shapes found)

CC1(C=O)C[SiH2]1  0
CC1([SiH2]O)C=C1  0
C[C@@H]1[SiH2][C@H]1C=O  1 ± 1
C/C(C=[SiH2])=C/O  16 ± 1
CC(=[SiH2])/C=C/O  19 ± 1
C[C@@]12[SiH2][C@H]1[C@H]2O  21 ± 1

---

COC(=S)CC(=O)O  0
COC(=S)C=C(O)O  6 ± 1
CO/C(S)=C/C(=O)O  7 ± 1
CO/C(S)=C\C(=O)O  15 ± 1

---

C[Si@@]12CCCC(=S)[C@@H]1O2  0
C[Si@@H]1C=CCC(=S)[C@@H]1O  13 ± 1
C[Si@@H]1[C@H]2CCC(=S)[C@@H]1O2  32 ± 1
C[Si@H]1C2=C(S)CC[C@H]1O2  60 ± 1
C[Si@@H]1[C@H]2CCC([S-])=C[O+]21  74 ± 1

---

S=C1C=C2COCC2O1  0
S=C1CC2=COCC2O1  1 ± 1
C/C(O)=C(\C=O)C=C=S  7 ± 1
OC1COC=C1C=C=S  14 ± 1
CO/C=C(\C=O)C=C=S  23 ± 1
O=C[C@@]1(C=C=S)C[C@H]1O  25 ± 1
O[C@@H]1CO[C@H]2C(=S)C=C21  36 ± 1
OC1=C(/C=C/[S-])C=[O+]C1  39 ± 2
OC1C=[O+]C=C1/C=C/[S-]  47 ± 2